Calculated relative energies of isomers, kcal/mol (gas phase, electronic energies; best shapes found; ±0.6 kcal/mol)

isomer,energy
C=CCC(C=O)CCl,0.0
C=CCOC(Cl)C=C,17.0
C=CCO/C=C\CCl,17.8

isomer,energy
C=C[C@@H]1O[C@@H](CC(F)F)CS1,0.0
CS/C=C/CC(C=O)C(F)F,4.3
CS[C@@H]1C[C@H]1[C@H](C=O)C(F)F,10.7
C=CC(O/C=C/C(F)F)SC,21.0

isomer,energy
C=C1COC(C)(O)P1C,0.0
CC1OC/C(=C/O)P1C,2.7
C=C(CO)P(C)C(C)=O,3.1
C=C1OCC(CO)P1C,6.5
C=C(O)P(C)C(=C)CO,16.5

isomer,energy
C[C@@H]1CP(C)[C@H]2C[C@@H]12,0.0
C/C=C\C1CCP1C,11.7
C=CCP(C)/C=C\C,13.8
C=CCC(C)/C=P/C,18.3
C/C=C\P(C)C1CC1,19.3
CC1C=P(C)=CCC1,32.4